[1,3] shift of a group, calculated barrier (gas phase, no zero-point energy; closed-shell steps only; from a machine-learned potential)

barrier in kcal/mol
CC(N=O)S(C)=O | CC([S+]=O)N(C)[O-] | 42.5 ± 0.5
C=C1C[C@H](C)NS[C@H]1F | CC1CC(CF)=CSN1 | 54.0 ± 0.7
CC(N=O)[Si](C)(C)C | C/C=N/O[Si](C)(C)C | 26.0 ± 0.6
CN(C=O)C1CCOC1 | C/N=C/OC1CCOC1 | 70.2 ± 0.7
O=C(F)N1CC1Br | FC1=NC(Br)CO1 | 50.0 ± 0.5
C#CBCC#CC | C#CBC(C)=C=C | 9.1 ± 0.5
COC(=O)CC(N=O)[N+](=O)[O-] | COC(=O)C/C=[N+](\[O-])ON=O | 28.5 ± 0.8
CC(N=O)N(C)C | CO/N=C/N(C)C | 63.0 ± 2.1
C/C=C(\F)N1CC=C=N1 | CC1N=C=CCN=C1F | 34.8 ± 2.1
FC(Cl)=C=C[SiH3] | C#CC(F)([SiH3])Cl | 55.2 ± 0.4
CC1(F)CC(CBr)=C1CF | CC1=C(CF)C(F)(CBr)C1 | 59.8 ± 0.7
OCC1(/N=N/F)CC1 | OCC1=NN(F)CC1 | 48.6 ± 0.6
CC(=O)C(C)N=O | C/C=N\OC(C)=O | 44.2 ± 0.5
N#CCBCCCl | C=C=NBCCCl | 25.1 ± 0.5
CC=C=NC1(C)CC1 | CC(C#N)C1(C)CC1 | 62.1 ± 2.1
CN=C=C(NC)C(C)F | CN[C@](C)(C#N)[C@H](C)F | 79.8 ± 0.6
CCBCC(=O)O | C=C(O)OBCC | 13.9 ± 0.5
C/C=C(\F)N1CC=C=N1 | C/C=C(\F)N1CC1C#N | 10.9 ± 2.1
CC(C)=C=CC(C)O | C/C=C/C(O)=C(C)C | 64.9 ± 0.3
CC(N)(N)C(N)SCN | CC(N)(N)C([S-])[NH2+]CN | 53.3 ± 0.7
CBCC(C)=O | C[BH-](C)CC#[O+] | 43.6 ± 0.4
CC#CCBN | C=C=C(C)BN | 32.8 ± 0.4
FC(Cl)=C=C[SiH3] | FC#CC([SiH3])Cl | 65.2 ± 0.5
CC(N)C(=C=O)CCN | CC(N)OC#CCCN | 51.5 ± 0.6
CC(C)N=O | C/C=N/OC | 67.9 ± 2.0